Computed activation energies (gas phase, no zero-point energy; relative to separate molecules; ±0.04 eV)

C=P.COc1ccc(/C=C/O)cc1
- COc1ccc(C(C=O)PC)cc1: activation energy 0.42 eV